Easiest reactions found, calculated (gas phase, electronic energies; products apart; from a machine-learned potential, ±0.8 kcal/mol)

C=C(N)C(Cl)(OC)SSCC

| product | reaction energy (kcal/mol) | barrier (kcal/mol) |
|---|---|---|
| C=O.CCSS/C(Cl)=C(/C)N | +7.9 | 53.4 |
| C=O.CCSS/C(Cl)=C(\C)N | +6.2 | 53.9 |
| CCSSC(Cl)(OC)C(C)=N | -3.0 | 67.0 |
| [CH-]=C([NH3+])C(Cl)(OC)SSCC | +65.6 | 74.3 |
| CCSS[C@](Cl)(OC)[C@H]1CN1 | +13.5 | 84.4 |
| C=C=N.CCSSC(Cl)OC | +31.8 | 98.7 |